Isomers by computed energy, kcal/mol (gas phase, electronic energies; best shapes found)

| isomer | energy |
|---|---|
| C=NP(C)C(C)C(C)=S | 0.0 |
| C=NP(C)/C=C(\C)SC | 3.6 ± 0.6 |
| C=C(SC)C1N(C)P1C | 16.6 ± 0.6 |

| isomer | energy |
|---|---|
| C=CC1=C(COC)CC1=C | 0.0 |
| C=C1CC=C1C(=C)COC | 1.1 ± 0.4 |
| C#C/C(=C\C)C(=C)COC | 4.7 ± 0.4 |
| C=C=C(C=C)C(=C)COC | 8.8 ± 0.4 |

| isomer | energy |
|---|---|
| CC1=CC(C)(C=O)CN1 | 0.0 |
| CC1=NC[C@]2(C)[C@H](O)[C@H]12 | 9.7 ± 0.6 |
| C=[NH+]/C(C)=C\C(C)=C\[O-] | 30.2 ± 0.6 |
| CC1=[NH+][CH-]C(C)(C=O)C1 | 33.0 ± 0.6 |

| isomer | energy |
|---|---|
| C=C=CC(C)C(C)=S | 0.0 |
| C#CCS/C(C)=C/C | 7.1 ± 0.6 |
| C#C[C@@H]1[C@@H](C)[C@]1(C)S | 10.9 ± 0.6 |

| isomer | energy |
|---|---|
| CO/C=C/C(F)CC=S | 0.0 |
| CO/C=C\C(F)CC=S | 2.2 ± 0.6 |
| CO[C@@H]1S[C@@H]2C[C@@H](F)[C@H]12 | 2.6 ± 0.6 |

| isomer | energy |
|---|---|
| NCCc1ncc[nH]1 | 0.0 |
| Cc1nccn1CN | 3.6 ± 0.6 |
| C=C1NC=CN1CN | 29.5 ± 0.6 |
| C=C1[N-]C=C[NH+]1CN | 64.0 ± 0.6 |
| C=C1[N-]CC=[N+]1CN | 64.8 ± 0.6 |

| isomer | energy |
|---|---|
| C[C@@H](C#N)[C@H]1OCCS1 | 0.0 |
| CCC1(C#N)OCCS1 | 2.3 ± 0.6 |
| C[C@H]1C(=N)[C@@H]2CO[C@H]1S2 | 4.9 ± 0.6 |
| C/C(C#N)=C/SCCO | 8.2 ± 0.6 |
| C=CS[C@H](O)[C@@H](C)C#N | 11.9 ± 0.6 |
| C/C(C#N)=C\OCCS | 14.3 ± 0.6 |
| C=CO[C@@H](S)[C@@H](C)C#N | 19.0 ± 0.6 |
| CC(C#N)/C=[O+]/CC[S-] | 69.1 ± 2.1 |

| isomer | energy |
|---|---|
| N=C1CNCCCS1 | 0.0 |
| CC(=N)SCCC=N | 0.9 ± 0.6 |
| NC1CN=CCCS1 | 3.4 ± 0.6 |
| C=C(N)SCCC=N | 8.8 ± 0.6 |
| [CH-]=C([NH3+])SCCC=N | 77.0 ± 0.6 |

| isomer | energy |
|---|---|
| C=N/C=C\C(C)(N)C(=N)N | 0.0 |
| C=NC[C@@H]1N[C@]1(C)C(=N)N | 10.5 ± 0.7 |
| C=NC/C=[NH+]/[C-](C)C(=N)N | 25.5 ± 0.7 |

| isomer | energy |
|---|---|
| C=C(C(C)=S)C(C)NC | 0.0 |
| C=C(S)C(=C)C(C)NC | 3.8 ± 0.6 |
| CNC(C)/C(C)=C1\CS1 | 6.8 ± 0.6 |
| C[NH2+]C(C)C1=C([S-])CC1 | 16.1 ± 0.6 |